Easiest reactions found, calculated (gas phase, electronic energies; reactants and products apart; closed-shell steps only; from a machine-learned potential)

reactant: N#CCCC(N)=O.NO
product: N#CCCC(N)(O)ON
barrier: 156 ± 3 kJ/mol
reaction energy: -4 ± 3 kJ/mol

reactant: N#CCCC(N)=O.NO
product: N#CCCC(N)(O)NO
barrier: 191 ± 3 kJ/mol
reaction energy: -2 ± 3 kJ/mol

reactant: N#CCCC(N)=O.NO
product: N=C(CCC(N)=O)NO
barrier: 215 ± 3 kJ/mol
reaction energy: -62 ± 3 kJ/mol

reactant: N#CCCC(N)=O.NO
product: N=C(CCC(N)=O)ON
barrier: 223 ± 3 kJ/mol
reaction energy: -56 ± 3 kJ/mol

reactant: CCCC(Br)OSC
product: Br.CC/C=C/OSC
barrier: 164 ± 3 kJ/mol
reaction energy: 95 ± 3 kJ/mol

reactant: CCCC(Br)OSC
product: CCCC=O.CSBr
barrier: 194 ± 2 kJ/mol
reaction energy: -3 ± 2 kJ/mol

reactant: CCCC(Br)OSC
product: C=S.CCCC(O)Br
barrier: 237 ± 2 kJ/mol
reaction energy: 45 ± 2 kJ/mol

reactant: CCCC(Br)OSC
product: CCC(CBr)OSC
barrier: 284 ± 3 kJ/mol
reaction energy: 1 ± 2 kJ/mol

reactant: CC(=O)NN(C)C.Cl
product: CN(C)NC(C)(O)Cl
barrier: 51 ± 2 kJ/mol
reaction energy: -2 ± 2 kJ/mol

reactant: C=COC.CSCC(N)=O
product: COC(C)OC(=N)CSC
barrier: 174 ± 3 kJ/mol
reaction energy: -24 ± 3 kJ/mol

reactant: C=COC.CSCC(N)=O
product: CSC[C@@](N)(O)C[C@H]1CO1
barrier: 328 ± 3 kJ/mol
reaction energy: 21 ± 3 kJ/mol

reactant: C=COC.CSCC(N)=O
product: C=COCOC(N)CSC
barrier: 442 ± 3 kJ/mol
reaction energy: 60 ± 3 kJ/mol

reactant: CN1CCC1=S
product: CSC1=NCC1
barrier: 309 ± 2 kJ/mol
reaction energy: 45 ± 2 kJ/mol

reactant: CN1CCC1=S
product: CN1CC=C1S
barrier: 311 ± 2 kJ/mol
reaction energy: 115 ± 2 kJ/mol

reactant: CN1CCC1=S
product: C[NH+]1CC=C1[S-]
barrier: 353 ± 2 kJ/mol
reaction energy: 130 ± 2 kJ/mol

reactant: CN1CCC1=S
product: C/N=C/CC=S
barrier: 409 ± 2 kJ/mol
reaction energy: 50 ± 2 kJ/mol

reactant: CCS/C=C(/C)SC
product: C=C.CSC(C)C=S
barrier: 213 ± 2 kJ/mol
reaction energy: 103 ± 2 kJ/mol

reactant: CCS/C=C(/C)SC
product: CC[S+](C)/C=C(/C)[S-]
barrier: 244 ± 2 kJ/mol
reaction energy: 88 ± 2 kJ/mol

reactant: CCS/C=C(/C)SC
product: C/C=C(\SC)SCC
barrier: 479 ± 2 kJ/mol
reaction energy: -8 ± 2 kJ/mol

reactant: COCNC(C)=O.Cl
product: COCNC(C)(O)Cl
barrier: 55 ± 2 kJ/mol
reaction energy: 22 ± 2 kJ/mol

reactant: C/N=C(/N)S
product: C/N=C(/[NH3+])[S-]
barrier: 133 ± 1 kJ/mol
reaction energy: 61 ± 1 kJ/mol

reactant: C/N=C(/N)S
product: CNC(=N)S
barrier: 189 ± 1 kJ/mol
reaction energy: -2 ± 1 kJ/mol

reactant: C/N=C(/N)S
product: CN=C=N.S
barrier: 197 ± 2 kJ/mol
reaction energy: 85 ± 1 kJ/mol

reactant: C/N=C(/N)S
product: C=NC(N)=S.[H][H]
barrier: 200 ± 1 kJ/mol
reaction energy: 107 ± 2 kJ/mol